Calculated barriers (gas phase, no zero-point energy; ±0.6 kcal/mol)

# O=C=C1CSC1O

| product | barrier (kcal/mol) |
|---|---|
| O=C=C(C=[OH+])C[S-] | 31.1 |
| O=C=C(C=O)CS | 34.0 |
| O=C(O)C1=CSC1 | 45.6 |
| O=CSCC#CO | 47.5 |
| O=C=CCSC=O | 56.5 |

# CC(C)(C(=O)O)C(CN)CN

| product | barrier (kcal/mol) |
|---|---|
| CC1(C)C(CN)CNC1(O)O | 35.9 |
| CC(C)(C(=O)O)[C-](CN)C[NH3+] | 62.8 |
| CC(C)C(CN)CN.O=C=O | 78.0 |
| C=N.CC(C)(CCN)C(=O)O | 103.8 |